Calculated start, saddle point and product (electronic energies, gas phase; from a machine-learned potential, ±0.5 kcal/mol)

CC(O)CCC=O → C[C@H]1CC[C@@H](O)O1

Reactant (Å):
C 0.30 1.99 1.07
C -0.42 0.72 0.65
O -0.16 -0.34 1.56
C -0.08 0.34 -0.78
C -0.59 -1.04 -1.18
C 0.31 -2.17 -0.78
O 1.37 -2.05 -0.21
H 0.06 2.81 0.41
H 1.38 1.83 1.05
H 0.02 2.26 2.09
H -1.50 0.88 0.72
H 0.71 -0.70 1.35
H -0.49 1.09 -1.45
H 1.01 0.36 -0.91
H -0.71 -1.12 -2.26
H -1.58 -1.24 -0.75
H -0.05 -3.18 -1.06

Transition state (Å), 36 kcal/mol above it:
C 0.29 1.71 1.23
C -0.44 0.61 0.50
O -0.06 -0.67 1.05
C -0.15 0.52 -0.99
C -0.51 -0.93 -1.34
C 0.09 -1.75 -0.22
O 1.40 -1.80 -0.12
H -0.02 2.68 0.83
H 1.36 1.61 1.09
H 0.07 1.69 2.29
H -1.52 0.69 0.67
H 1.05 -0.94 0.83
H -0.73 1.25 -1.56
H 0.91 0.69 -1.18
H -0.09 -1.25 -2.29
H -1.59 -1.06 -1.37
H -0.48 -2.61 0.11

Product (Å), at -7 kcal/mol:
C 0.18 1.72 1.22
C -0.59 0.66 0.46
O -0.28 -0.64 1.01
C -0.27 0.57 -1.02
C -0.46 -0.91 -1.30
C 0.09 -1.52 -0.03
O 1.49 -1.59 -0.16
H -0.09 2.72 0.85
H 1.25 1.58 1.08
H -0.04 1.68 2.28
H -1.66 0.82 0.61
H 1.85 -1.80 0.70
H -0.92 1.21 -1.62
H 0.76 0.86 -1.20
H 0.08 -1.27 -2.18
H -1.51 -1.16 -1.40
H -0.32 -2.50 0.23

Changing bonds at start, saddle and product (Å; atoms numbered as listed): O3–H12 0.96, 1.16, 2.45; O3–C6 3.01, 1.67, 1.41; O7–H12 2.17, 1.33, 0.96